Calculated reactions, lowest barriers found (gas phase, electronic energies; reactants and products apart; closed-shell steps only)

Reactions of CC(C)(C)CC(=O)O

| product | barrier (kJ/mol) | reaction energy (kJ/mol) |
|---|---|---|
| C=C(C)C.C=C(O)O | 288 ± 1 | 204 ± 1 |
| CC(C)(C)C.O=C=O | 321 ± 1 | -24 ± 1 |
| CC(C)(C)C=C=O.O | 325 ± 1 | 155 ± 1 |
| CC(C)(C)C=C(O)O | 328 ± 1 | 115 ± 1 |
| CC1(C)CC(=O)C1.O | 388 ± 1 | 147 ± 1 |
| CC1(C)CC(O)(O)C1 | 389 ± 1 | 115 ± 1 |
| CC(C)(C)CO.[C-]#[O+] | 455 ± 1 | 112 ± 1 |
| CC1(C)COC(=O)C1.[H][H] | 475 ± 2 | 121 ± 1 |

---

Reactions of BC.O=C(O)CCl

| product | barrier (kJ/mol) | reaction energy (kJ/mol) |
|---|---|---|
| CBO.O=CCCl | 48 ± 2 | -129 ± 2 |
| CBOC(=O)CCl.[H][H] | 75 ± 2 | -102 ± 2 |
| C[BH2-][OH+]C1(Cl)CO1 | 308 ± 2 | 130 ± 2 |

---

Reactions of O=C(O)Cc1cccs1.O=COO

| product | barrier (kJ/mol) | reaction energy (kJ/mol) |
|---|---|---|
| O=C(O)CC1=CC=CS1=O.O=CO | 79 ± 4 | -106 ± 4 |
| O=C(O)CC(=O)/C=C\C=S.O=CO | 95 ± 4 | -158 ± 4 |